Lowest calculated barriers found (gas phase, no zero-point energy; reactants and products apart; closed-shell steps only; machine-learned potential)

# C[C@@H]1C2=N[C@]21F.S=NC1(Br)CC1
  CC1=C2N(SNC3(Br)CC3)C12F   barrier 11.7 ± 2.2 kcal/mol, ΔE = -20.6 ± 2.2 kcal/mol


# O=S(=O)(Cl)CC1CO1
  O=S(=O)(Cl)/C=C\CO   barrier 55.7 ± 0.6 kcal/mol, ΔE = -6.7 ± 0.6 kcal/mol
  O=S(=O)(Cl)/C=C/CO   barrier 56.4 ± 0.6 kcal/mol, ΔE = -9.8 ± 0.6 kcal/mol
  Cl.O=S(=O)=CC1CO1   barrier 57.0 ± 0.6 kcal/mol, ΔE = 35.9 ± 0.6 kcal/mol
  CC(=O)CS(=O)(=O)Cl   barrier 63.2 ± 2.1 kcal/mol, ΔE = -26.3 ± 0.6 kcal/mol
  O=S(O)(Cl)=CC1CO1   barrier 65.8 ± 0.6 kcal/mol, ΔE = 42.9 ± 0.6 kcal/mol